Loss of water, calculated (electronic energies, gas phase; products apart; closed-shell steps only)

(barrier, reaction energy; kJ/mol)
N=C=C(/C=C/N)CO | C=C(C#N)/C=C/N.O | 209 ± 2 | -76 ± 2
C[SiH2][C@@H](F)[C@@](O)(S)N(C)C | C[SiH2]/C(F)=C(/S)N(C)C.O | 214 ± 3 | 34 ± 3
CC(C)PC(=O)CPO | CC(C)PC(=O)C=P.O | 224 ± 3 | 129 ± 3
C=C=CC(C)(N)O | C=C=CC(C)=N.O | 226 ± 2 | 37 ± 2
C=C=CC(C)(N)O | C=C=C=C(C)N.O | 254 ± 2 | 85 ± 2
C=CCC1=C(CO)C(C)PO1 | C=C/C=C1/OPC(C)C1=C.O | 256 ± 3 | 32 ± 3
CC/C(=C(/N)O)C(C)C | CCC(=C=N)C(C)C.O | 266 ± 3 | 87 ± 3
OCC1(O)CCO1 | O.OCC1=CCO1 | 267 ± 1 | 122 ± 1
CC1=C2CCC[C@@H]1[C@@H](O)[C@@H]2C | CC1=CC2CCCC1=C2C.O | 275 ± 2 | 32 ± 2
COC(OC=O)PO | COC(=P)OC=O.O | 284 ± 2 | 110 ± 2
C=C(C)[C@@H]1C[C@@](C)(O)C(=O)O1 | C=C1CC(C(=C)C)OC1=O.O | 296 ± 2 | 64 ± 2
COCCC(S)CO | C=C(S)CCOC.O | 301 ± 2 | 45 ± 2
CN[C@@H](C)C[C@H](C)O | C/C=C/C(C)NC.O | 324 ± 2 | 70 ± 2
C=CC(O)(O)[C@@H](O)[C@@H](C)CC | C=C=C(O)[C@@H](O)[C@@H](C)CC.O | 341 ± 2 | 140 ± 2
CC#C/C=C/C(O)Br | CC#CC=C=CBr.O | 348 ± 2 | 127 ± 2